Easiest reactions found, calculated (gas phase, no zero-point energy; products apart; closed-shell steps only)

**C=C(C)C(=O)C(CC)N(C)O**
  C=NC(CC)C(=O)C(=C)C.O   ΔE = -89 ± 3 kJ/mol, barrier 255 ± 3 kJ/mol
  C=C(C)C(=O)/C(CC)=N/C.O   ΔE = -100 ± 3 kJ/mol, barrier 272 ± 3 kJ/mol
  C=C1C[C@]1(O)[C@@H](CC)N(C)O   ΔE = 146 ± 3 kJ/mol, barrier 292 ± 9 kJ/mol
  CN(O)C1CCC(C)(C)C1=O   ΔE = -71 ± 3 kJ/mol, barrier 330 ± 9 kJ/mol